Computed reactions and their energies (gas phase, electronic energies; products apart)

**C=CO[C@H](C)[C@@H](C)[SiH2]Cl**
→ C=CC(C)[SiH2]Cl.CC=O: energy change +9.1 ± 0.6 kcal/mol
→ C[C@H]1O[C@@H](C)[Si@@H](Cl)[C@@H]1C: energy change -19.4 ± 0.6 kcal/mol
→ C/C=C(\C)[SiH2]Cl.C=CO: energy change +15.1 ± 0.6 kcal/mol
→ C#C.C[C@@H](O)[C@@H](C)[SiH2]Cl: energy change +34.0 ± 0.6 kcal/mol
→ C[C@H]1C[C@@H]([SiH2]Cl)[C@@H](C)O1: energy change -17.1 ± 0.6 kcal/mol

**C=C(NS)/C(S)=C/C**
→ C/C=C1\SC1(C)NS: energy change +4.2 ± 0.6 kcal/mol
→ C=C(N[S-])C(=[SH+])CC: energy change +26.6 ± 2.1 kcal/mol
→ C/C=C(S)/C(C)=N\S: energy change -5.8 ± 0.6 kcal/mol
→ CC1CC([NH2+]S)=C1[S-]: energy change +32.8 ± 0.6 kcal/mol
→ C=C/C(S)=C(\C)NS: energy change -1.2 ± 0.6 kcal/mol

**C=C1SC12CC=N2**
→ C=C/N=C1/SC1=C: energy change -2.0 ± 0.5 kcal/mol
→ C=C(S)C1=NC=C1: energy change +20.0 ± 0.5 kcal/mol
→ C#CSC1=NCC1: energy change +8.4 ± 0.5 kcal/mol
→ C#[N+]C(=C)C(=C)[S-]: energy change +36.4 ± 2.1 kcal/mol
→ C#CC1(S)CC=N1: energy change +10.9 ± 0.5 kcal/mol
→ CC1=[S+]C12C=C[N-]2: energy change +45.5 ± 2.1 kcal/mol

**C=C(C)O[C@H]1[C@@H]2O[C]N21**
→ [C-]#[N+]C(C=O)OC(=C)C: energy change -70.8 ± 0.6 kcal/mol